Easiest reactions found, calculated (electronic energies, gas phase; products apart, ions in contact; closed-shell steps only; ±0.02 eV)

{
  "reactant": "C/C=C(S)/C(C)=C(/C)C(C)F",
  "reactions_ev": [
    {
      "product": "CC1=C(S)[C@H](C)[C@]1(C)[C@@H](C)F",
      "barrier": 1.62,
      "reaction_energy": 0.11,
      "type": "ring closure (ring of 4)"
    },
    {
      "product": "C/C=C(C)\\C(C)=C(\\S)C(C)F",
      "barrier": 2.32,
      "reaction_energy": -0.05,
      "type": "[1,5] shift of a group"
    },
    {
      "product": "CC=C=C(C)/C(C)=C(\\C)F.S",
      "barrier": 2.91,
      "reaction_energy": 1.35,
      "type": "loss of hydrogen sulfide"
    }
  ]
}
{
  "reactant": "CC(Br)OC=N",
  "reactions_ev": [
    {
      "product": "Br.C#N.CC=O",
      "barrier": 1.75,
      "reaction_energy": 1.01
    },
    {
      "product": "Br.C=COC=N",
      "barrier": 2.0,
      "reaction_energy": 1.0,
      "type": "loss of hydrogen bromide"
    },
    {
      "product": "CC=O.N=CBr",
      "barrier": 2.27,
      "reaction_energy": 0.75,
      "type": "loss of acetaldehyde"
    },
    {
      "product": "C=CBr.NC=O",
      "barrier": 2.3,
      "reaction_energy": 0.36
    },
    {
      "product": "CC(Br)NC=O",
      "barrier": 2.57,
      "reaction_energy": -0.7,
      "type": "[1,3] shift of a group"
    },
    {
      "product": "C#N.CC(O)Br",
      "barrier": 2.83,
      "reaction_energy": 0.45,
      "type": "loss of hydrogen cyanide"
    },
    {
      "product": "N=COCCBr",
      "barrier": 3.1,
      "reaction_energy": 0.11
    },
    {
      "product": "C=CBr.N=CO",
      "barrier": 3.14,
      "reaction_energy": 0.83
    }
  ]
}
{
  "reactant": "NCC(CO)CCl",
  "reactions_ev": [
    {
      "product": "C=C(CN)CO.Cl",
      "barrier": 2.6,
      "reaction_energy": 0.7,
      "type": "loss of hydrogen chloride"
    },
    {
      "product": "C=C(C[NH3+])CO.[Cl-]",
      "barrier": 2.61,
      "reaction_energy": 0.11,
      "type": "loss of chloride"
    },
    {
      "product": "NCC(Cl)CCO",
      "barrier": 2.94,
      "reaction_energy": -0.14
    },
    {
      "product": "C=C(CN)CCl.O",
      "barrier": 3.01,
      "reaction_energy": 0.47,
      "type": "loss of water"
    },
    {
      "product": "C=O.NCCCCl",
      "barrier": 4.16,
      "reaction_energy": 0.83,
      "type": "loss of formaldehyde"
    },
    {
      "product": "C=N.OCCCCl",
      "barrier": 4.65,
      "reaction_energy": 0.96
    }
  ]
}